[R]C=CC(C)=O with hydrogen fluoride (addition): calculated barriers against R (gas phase, electronic energies; relative to separate molecules; lowest routes found; from a machine-learned potential, ±3 kJ/mol)

R = methoxycarbonyl: COC(=O)/C=C/C(C)=O.F → COC(=O)C(F)CC(C)=O

barrier, kJ/mol
C=CC/C=C/C(C)=O.F → C=CCC(F)CC(C)=O: 185
CC(=O)/C=C/c1ccco1.F → CC(=O)CC(F)c1ccco1: 192
C=CC(C)=O.F → CC(=O)CCF: 197
C=C/C=C/C(C)=O.F → C=CC(F)CC(C)=O: 201
COC(=O)/C=C/C(C)=O.F → COC(=O)C(F)CC(C)=O: 215